[1,2] hydrogen shift: 6 computed examples (electronic energies, gas phase; closed-shell steps only; ±0.6 kcal/mol)

barrier, reaction energy in kcal/mol
- COC1=C(C)NC(=O)C1 → COC1C=C([O-])[NH+]=C1C: 57.0, +32.3
- CC(C)(O)/C(N)=N/N → CC(C)(O)/C(N)=[NH+]/[NH-]: 65.4, +28.3
- C=COC(=C=C=NO)CO → C=COC(=C=C=[NH+][O-])CO: 60.1, +18.6
- CC#CN=C=CN → C=CC#[N+]/[C-]=C\N: 72.2, +9.1
- O=C=C1N=C[C]N1 → O=C=C1N=CC=N1: 39.3, -43.4
- CCCC1(C)CCC=NP1 → CCCC1(C)CCC=[NH+][P-]1: 53.0, +16.1